Computed reactions and barriers (gas phase, electronic energies; reactants and products apart; closed-shell steps only)

reactant: CC(=O)CC(=[O:1])[O:2]/[N:3]=[CH:4]/N
product: CC(=O)CC([OH:1])=[O:2].N[C:4]#[N:3]
bonds: broken O2–N3, C4–H5; formed O1–H5
barrier: 41.6 ± 0.7 kcal/mol
reaction energy: -26.6 ± 0.7 kcal/mol

reactant: CC(=O)CC(=O)O/[N:1]=C/[NH2:2]
product: CC(=O)CC(=O)O[NH:1]C=[NH:2]
bonds: broken N2–H3; formed N1–H3
barrier: 51.5 ± 0.7 kcal/mol
reaction energy: 6.9 ± 0.7 kcal/mol

reactant: N/C=N/O[C:1](CC([CH3:3])=[O:4])=[O:2]
product: N/C=N/O[C:1]1([OH:2])CC(=[CH2:3])[O:4]1
bonds: broken C3–H5; formed C1–O4, O2–H5
barrier: 61.8 ± 0.7 kcal/mol
reaction energy: 30.1 ± 0.7 kcal/mol

reactant: CC([CH2:1]C(=O)O/N=C/N)=[O:2]
product: C/C(=[CH:1]/C(=O)O/N=C/N)[OH:2]
bonds: broken C1–H3; formed O2–H3
barrier: 61.8 ± 0.7 kcal/mol
reaction energy: -3.2 ± 0.7 kcal/mol

reactant: N/C=N/OC(=O)CC([CH3:1])=[O:2]
product: N/C=N/OC(=O)CC(=[CH2:1])[OH:2]
bonds: broken C1–H3; formed O2–H3
barrier: 70.2 ± 0.7 kcal/mol
reaction energy: 11.8 ± 0.7 kcal/mol

reactant: FC1C[C:2](=[CH2:1])[N:3]1C=[S:4]
product: FC(C[C:2]#[CH:1])/[N:3]=C/[SH:4]
bonds: broken C1–H5, C2–N3; formed S4–H5
barrier: 57.3 ± 0.6 kcal/mol
reaction energy: 18.5 ± 0.6 kcal/mol

reactant: C=C1N(C=S)[CH:2]([F:3])[CH2:1]1
product: C=C1N(C=S)[CH:2]=[CH:1]1.[FH:3]
bonds: broken C1–H4, C2–F3; formed F3–H4
barrier: 64.2 ± 0.6 kcal/mol
reaction energy: 25.9 ± 0.6 kcal/mol

reactant: FC1C[C:2](=[CH2:1])[N:3]1C=[S:4]
product: FC(C[C:2]#[CH:1])/[N:3]=C\[SH:4]
bonds: broken C1–H5, C2–N3; formed S4–H5
barrier: 66.3 ± 0.6 kcal/mol
reaction energy: 21.1 ± 0.6 kcal/mol

reactant: C=C1[CH2:1][CH:2](F)[N:3]1C=[S:4]
product: C=C(/[CH:1]=[CH:2]\F)/[N:3]=C\[SH:4]
bonds: broken C1–H5, C2–N3; formed S4–H5
barrier: 69.3 ± 2.1 kcal/mol
reaction energy: 8.4 ± 0.6 kcal/mol

reactant: CC(=[O:1])[O:2]/[N:3]=[CH:4]/C#N
product: CC([OH:1])=[O:2].N#C[C:4]#[N:3]
bonds: broken O2–N3, C4–H5; formed O1–H5
barrier: 36.2 ± 0.6 kcal/mol
reaction energy: -28.6 ± 0.6 kcal/mol

reactant: NC(=O)C(=[CH2:3])[NH2:4].OCC1C[CH:2]=[CH:1]1
product: NC(=O)C([CH2:3][C@@H:2]1C[C@H](CO)[CH2:1]1)=[NH:4]
bonds: broken N4–H5; formed C1–H5, C2–C3
barrier: 25.1 ± 0.8 kcal/mol
reaction energy: -32.3 ± 0.8 kcal/mol

reactant: Br[C:2]1([Cl:1])CNS[CH:3]=N1
product: Br[C:2]1=N[CH:3]([Cl:1])SNC1
bonds: broken Cl1–C2; formed Cl1–C3
barrier: 43.1 ± 0.6 kcal/mol
reaction energy: 3.0 ± 0.6 kcal/mol

reactant: Cl[C:1]1([Br:2])N=CS[NH:4][CH2:3]1
product: Cl/[C:1](=N/[CH-][S+]=[NH:4])[CH2:3][Br:2]
bonds: broken C1–Br2, C3–N4; formed Br2–C3
barrier: 52.6 ± 0.6 kcal/mol
reaction energy: 30.1 ± 0.6 kcal/mol

reactant: Cl[C:1]1(Br)N=C[S:4][NH:3][CH2:2]1
product: Cl/[C:1](Br)=N\C=[S:4].[CH2:2]=[NH:3]
bonds: broken C1–C2, N3–S4
barrier: 52.8 ± 0.6 kcal/mol
reaction energy: 33.5 ± 0.6 kcal/mol

reactant: ClC1(Br)[CH2:1][NH:2][S:3]C=[N:4]1
product: ClC(Br)([CH:1]=[NH:2])[NH:4]C=[S:3]
bonds: broken C1–H5, N2–S3; formed N4–H5
barrier: 85.5 ± 0.6 kcal/mol
reaction energy: 0.0 ± 0.6 kcal/mol

reactant: CC(=O)OC[C:1](=O)[O:2]/N=C\C=[O:3]
product: CC(=O)OC[C:1](=O)[O:3]/C=C\N=[O:2]
bonds: broken C1–O2; formed C1–O3
barrier: 32.6 ± 0.9 kcal/mol
reaction energy: 15.2 ± 2.2 kcal/mol

reactant: CC(=O)OC[C:1](=O)[O:2]/N=C\[CH:3]=O
product: CC(=O)OC[CH:1]=O.O=[C:3]=CN=[O:2]
bonds: broken C1–O2, C3–H4; formed C1–H4
barrier: 62.5 ± 0.9 kcal/mol
reaction energy: 40.4 ± 0.9 kcal/mol

reactant: CC(C)C(=C=C=[CH:1]F)[CH2:2][SiH2:3]F
product: CC(C)C(C#C[CH:1](F)[SiH2:3]F)=[CH2:2]
bonds: broken C2–Si3; formed C1–Si3
barrier: 50.6 ± 0.8 kcal/mol
reaction energy: -3.9 ± 0.8 kcal/mol

reactant: C[CH:2]([CH3:1])[C:3](=C=[C:4]=CF)C[SiH2]F
product: C[CH:2]=[CH2:1].F/C=[CH:4]/C#[C:3]C[SiH2]F
bonds: broken C1–H5, C2–C3; formed C4–H5
barrier: 51.5 ± 0.8 kcal/mol
reaction energy: 14.0 ± 0.8 kcal/mol

reactant: CC(C)C(=C=C=[CH:1]F)[CH2:2][SiH2]F
product: CC(C)/C(C#C[CH2:1]F)=[CH:2]/[SiH2]F
bonds: broken C2–H3; formed C1–H3
barrier: 57.7 ± 0.8 kcal/mol
reaction energy: -9.1 ± 0.8 kcal/mol

reactant: CC(C)[C:1](=C=C=[CH:2]F)C[SiH2:3]F
product: CC(C)[C@@H:1]1C#C[C@@H:2](F)[Si@H:3](F)C1
bonds: broken Si3–H4; formed C1–H4, C2–Si3
barrier: 62.6 ± 0.8 kcal/mol
reaction energy: -4.5 ± 0.8 kcal/mol

reactant: NN(C=[CH2:2])C[BH2:1].O=C1/C(=C\F)[NH:3]1
product: N/[N+](=C/[CH3:2])C[BH2-:1][N:3]1C(=O)/C1=C\F
bonds: broken N3–H4; formed B1–N3, C2–H4
barrier: 9.1 ± 0.8 kcal/mol
reaction energy: -54.2 ± 0.8 kcal/mol

reactant: BCN(N)C=[CH2:1].O=C1N/C1=[CH:2]/F
product: BC/[N+](N)=C\[CH2:1][CH:2](F)C1=C([O-])N1
bonds: formed C1–C2
barrier: 9.5 ± 0.8 kcal/mol
reaction energy: 7.3 ± 0.9 kcal/mol